Isomers, calculated energies in kcal/mol (gas phase, electronic energies; best shapes found; machine-learned potential)

C[SiH2]C(N)(O)[NH+]1[BH2-]C1 < BCC(N)(NO)[SiH2]C < BCC([NH3+])(NO)[SiH-]C
0.0, 42.5 ± 0.6, 88.5 ± 0.6

---

C#CC(=C)C=C=O < C#CC(C)=C=C=O < C=C1C(=C)C1=C=O < C#CC(=C)C#CO
0.0, 13.7 ± 0.3, 20.5 ± 0.3, 32.9 ± 0.3

---

C=CC1=CCC(=S)O1 < C=CC1C=CC(=S)O1 < C=CC(=O)CC=C=S < S=C1OC2=CCC1C2
0.0, 1.7 ± 0.6, 17.1 ± 0.6, 62.7 ± 2.1

---

CCC#C/C=C/[SiH3] < [SiH3]/C=C/C=C1CC1 < CC=C=C=CC[SiH3] < CCC#CC1C[SiH2]1 < [SiH3]CC=C=C1CC1 < CC/C=C1C=C\1[SiH3]
0.0, 5.2 ± 0.5, 9.4 ± 0.5, 10.6 ± 0.5, 20.3 ± 0.5, 23.1 ± 0.5

---

C=C=C1SC(=O)OCC1Cl < C=C=C(SC(=O)O)C(=C)Cl < C#C[C@]12S[C@@]1(O)OC[C@H]2Cl < C=C1O[C@]23OC[C@@H](Cl)[C@]12S3 < S=C1OCC#CC(Cl)CO1
0.0, 2.6 ± 0.7, 22.8 ± 0.7, 38.5 ± 0.7, 40.1 ± 0.7

---

C=C/C(=C\C)[SiH](C)O < C/C=C(/CC)[Si](C)=O < C=C[C@]1(CC)O[Si@H]1C < C=CC1(CC)[OH+][Si-]1C
0.0, 8.0 ± 0.6, 30.1 ± 0.6, 65.9 ± 0.6